Computed reactant, transition state and product (gas phase, electronic energies; ±0.6 kcal/mol)

C/C(=N/[OH2+])C1CCC1 → C[N+]#CC1CCC1.O (loss of water)

20
reactant, positions in Å
C 1.0 -0.4 -0.5
C 1.2 0.1 -1.9
N 1.7 -1.5 -0.3
O 1.5 -2.0 1.3
C 0.0 0.2 0.4
C -1.4 -0.4 0.5
C -1.9 1.0 0.7
C -0.6 1.6 0.0
H 0.2 0.0 -2.4
H 1.9 -0.6 -2.4
H 1.5 1.1 -1.9
H 2.4 -2.1 1.6
H 1.1 -2.9 1.1
H 0.5 0.3 1.4
H -1.7 -0.8 -0.5
H -1.6 -1.1 1.3
H -2.9 1.3 0.1
H -2.0 1.3 1.7
H -0.7 1.7 -1.0
H -0.2 2.5 0.5

20
transition state, 5 kcal/mol above the reactant
C 1.0 -0.4 -0.5
C 1.3 0.0 -2.0
N 1.7 -1.3 -0.6
O 1.5 -2.2 1.5
C -0.0 0.3 0.4
C -1.4 -0.4 0.5
C -2.0 1.1 0.6
C -0.7 1.6 0.0
H 0.3 -0.0 -2.4
H 2.0 -0.6 -2.5
H 1.6 1.1 -1.9
H 2.4 -2.3 1.8
H 1.2 -3.1 1.4
H 0.4 0.3 1.4
H -1.7 -0.8 -0.5
H -1.6 -1.1 1.3
H -2.9 1.3 0.1
H -2.1 1.4 1.7
H -0.8 1.7 -1.1
H -0.2 2.5 0.4

20
product, -52 kcal/mol relative to the reactant
C 0.6 0.1 -0.5
C 2.0 -0.5 -2.6
N 1.2 -0.1 -1.5
O 1.6 -2.1 0.8
C -0.2 0.5 0.6
C -1.6 -0.3 0.8
C -2.2 1.1 1.2
C -1.0 1.8 0.6
H 1.3 -0.8 -3.4
H 2.6 -1.4 -2.3
H 2.6 0.3 -2.9
H 2.4 -2.2 1.4
H 1.2 -3.0 0.9
H 0.4 0.3 1.5
H -2.0 -0.6 -0.2
H -1.6 -1.1 1.4
H -3.2 1.3 0.9
H -2.2 1.2 2.3
H -1.2 2.1 -0.4
H -0.5 2.6 1.1

Bond lengths, start to saddle to product (Å; atoms in order): C1-C2 1.51, 1.62, 2.57; N3-O4 1.67, 2.21, 3.07; C2-N3 2.27, 2.03, 1.43


C=C(C)[C@](C)(F)[C@@H](C)P → C[C@H]1PC(C)(C)[C@]1(C)F

23
reactant, positions in Å
C -1.0 -0.6 1.7
C -0.1 -1.0 0.8
C 1.0 -2.0 1.1
C -0.2 -0.5 -0.6
C -1.6 -0.6 -1.2
F 0.5 -1.4 -1.4
C 0.5 0.8 -0.9
C -0.3 2.0 -0.3
P 2.3 0.8 -0.3
H -0.9 -0.9 2.8
H -1.7 0.1 1.5
H 0.8 -2.9 0.6
H 1.0 -2.2 2.2
H 1.9 -1.7 0.8
H -2.0 -1.6 -1.1
H -2.3 0.1 -0.6
H -1.6 -0.2 -2.2
H 0.5 1.0 -2.0
H -1.3 2.1 -0.6
H -0.3 1.9 0.8
H 0.2 3.0 -0.5
H 2.1 1.1 1.0
H 2.5 2.2 -0.7

23
transition state, 48 kcal/mol above the reactant
C 0.0 -0.1 1.8
C 0.1 -1.0 0.7
C 0.7 -2.4 0.9
C -0.1 -0.5 -0.6
C -1.6 -0.5 -1.0
F 0.5 -1.3 -1.5
C 0.5 0.9 -0.8
C -0.4 2.1 -0.6
P 2.1 1.1 0.1
H 0.1 -0.6 2.8
H -0.9 0.5 1.8
H 0.1 -3.1 0.3
H 0.7 -2.7 1.9
H 1.7 -2.4 0.5
H -1.9 -1.5 -1.0
H -2.2 0.1 -0.3
H -1.7 -0.1 -2.0
H 0.8 0.9 -1.9
H -1.3 2.1 -1.3
H -0.7 2.2 0.4
H 0.1 3.0 -0.9
H 0.9 0.7 1.7
H 2.4 2.4 -0.3

23
product, -9 kcal/mol relative to the reactant
C -0.4 -0.4 1.8
C 0.5 -0.7 0.6
C 1.0 -2.1 0.6
C -0.1 -0.2 -0.7
C -1.6 -0.3 -0.9
F 0.4 -1.0 -1.8
C 0.6 1.2 -0.9
C -0.2 2.4 -0.5
P 1.9 0.7 0.4
H 0.2 -0.6 2.7
H -1.2 -1.1 1.8
H 0.2 -2.8 0.6
H 1.6 -2.3 1.6
H 1.6 -2.3 -0.2
H -2.0 -1.3 -0.7
H -2.1 0.4 -0.1
H -1.9 0.1 -1.9
H 1.0 1.3 -1.9
H -1.1 2.5 -1.2
H -0.6 2.3 0.5
H 0.4 3.3 -0.5
H -0.7 0.6 1.9
H 2.7 -0.1 -0.4

Changing bonds at start, saddle and product (Å; atoms numbered as listed): P9-H22 1.42, 2.02, 2.92; C1-H22 3.54, 1.18, 1.09; C2-P9 3.22, 3.00, 1.89